Computed reactant, transition state and product (gas phase, electronic energies; ±0.5 kcal/mol)

CCSC(=O)C1=C(C)C1 → C=C1C/C1=C(/O)SCC ([1,5] hydrogen shift)

Start (Å)
C 1.13 2.09 2.59
C 0.27 0.85 2.80
S 0.65 -0.48 1.64
C -0.27 0.10 0.25
O -0.93 1.11 0.24
C -0.15 -0.81 -0.89
C -0.49 -1.12 -2.10
C -1.24 -0.85 -3.34
C 0.46 -2.07 -1.42
H 0.87 2.85 3.32
H 0.96 2.49 1.59
H 2.19 1.85 2.70
H -0.78 1.08 2.68
H 0.43 0.42 3.79
H -0.55 -0.82 -4.19
H -1.78 0.08 -3.28
H -1.94 -1.67 -3.53
H 0.08 -3.03 -1.07
H 1.50 -2.08 -1.71

Saddle point (Å), 44 kcal/mol above the start
C 0.37 2.07 2.39
C -0.14 0.65 2.39
S 0.92 -0.50 1.48
C 0.51 -0.10 -0.16
O -0.41 0.75 -0.43
C 1.03 -0.88 -1.20
C 0.13 -1.14 -2.19
C -1.01 -0.47 -2.64
C 0.77 -2.34 -1.56
H -0.29 2.71 2.98
H 0.41 2.46 1.37
H 1.37 2.13 2.82
H -1.14 0.58 1.97
H -0.17 0.24 3.40
H -0.83 0.50 -3.09
H -1.00 0.24 -1.38
H -1.82 -1.03 -3.08
H 0.17 -2.96 -0.90
H 1.53 -2.86 -2.12

Product (Å), 17 kcal/mol from the start
C 0.77 2.15 2.64
C 0.19 0.75 2.55
S 1.06 -0.33 1.37
C 0.17 -0.02 -0.10
O -0.27 1.26 -0.25
C 0.01 -0.96 -1.03
C -0.43 -1.35 -2.31
C -0.98 -1.09 -3.49
C 0.19 -2.38 -1.42
H 0.24 2.73 3.39
H 0.69 2.66 1.68
H 1.83 2.11 2.92
H -0.86 0.77 2.27
H 0.28 0.23 3.50
H -1.32 -0.10 -3.74
H -0.78 1.30 -1.06
H -1.11 -1.87 -4.22
H -0.46 -3.12 -0.96
H 1.19 -2.73 -1.66

Bond lengths, start to saddle to product (Å; atoms in order): C8-H16 1.09, 1.44, 3.41; O5-H16 3.77, 1.23, 0.96


C#C/C=C/C[SiH3] → C=C=CC1C[SiH2]1

Start (Å)
C 1.11 0.84 0.10
C 0.07 0.29 -0.54
C -1.35 0.42 -0.12
Si -1.99 -1.20 0.59
C 2.47 0.65 -0.29
C 3.62 0.50 -0.61
H 0.94 1.46 0.97
H 0.28 -0.34 -1.41
H -1.45 1.20 0.64
H -1.98 0.69 -0.96
H -1.77 -2.28 -0.40
H -1.25 -1.53 1.82
H -3.43 -1.11 0.88
H 4.64 0.36 -0.89

Saddle point (Å), 56 kcal/mol above the start
C 0.44 0.75 -1.20
C -0.18 1.04 0.01
C -1.59 0.76 0.36
Si -0.71 -0.90 0.76
C 1.72 0.23 -1.10
C 2.20 -0.65 -0.32
H -0.15 0.61 -2.10
H 0.47 1.34 0.83
H -2.00 1.35 1.17
H -2.26 0.67 -0.48
H 1.03 -1.06 0.39
H -1.23 -1.89 -0.21
H -0.85 -1.28 2.18
H 3.11 -1.06 0.06

Product (Å), 13 kcal/mol from the start
C 0.46 0.32 -0.77
C -0.32 0.60 0.47
C -1.81 1.01 0.28
Si -1.57 -0.60 1.14
C 1.61 -0.30 -0.80
C 2.76 -0.93 -0.84
H 0.05 0.68 -1.71
H 0.21 1.19 1.21
H -2.14 1.89 0.83
H -2.15 0.99 -0.74
H 2.79 -2.01 -0.98
H -1.82 -1.84 0.40
H -1.78 -0.69 2.59
H 3.70 -0.41 -0.73

Bond lengths, start to saddle to product (Å; atoms in order): Si4-H11 1.48, 1.78, 5.05; C2-Si4 2.78, 2.14, 1.85; C6-H11 6.07, 1.43, 1.08